Computed reactions and their energies (gas phase, electronic energies; reactants and products apart)

# O=C(SP)C1=CC1
* POC(=S)C1=CC1, energy change 8.7 ± 0.5 kcal/mol  ([1,3] shift of a group)
* O=C=C1C=C1.PS, energy change 49.0 ± 0.5 kcal/mol
* PSC1=C2CC2O1, energy change 53.2 ± 0.5 kcal/mol  (ring closure (ring of 4))
* OC(SP)=C1C=C1, energy change 23.6 ± 0.5 kcal/mol  ([1,5] hydrogen shift)

---

# NC1(N)CC1F.[O-]C=C=C=C=[SH+]
* NC1(N)[C@@H](F)C[C@@]1(S)C#CC=O, energy change -72.3 ± 0.8 kcal/mol

---

# C=C1CCC1(CN)CN
* C=N.CC1=C(CN)CC1, energy change 23.2 ± 0.6 kcal/mol
* C=C(CN)CN.C=C=C, energy change 33.7 ± 0.6 kcal/mol  (retro-[2+2] cycloaddition)
* C=C.C=C=C(CN)CN, energy change 34.3 ± 0.6 kcal/mol  (retro-[2+2] cycloaddition)
* C=C1CCC1CN.C=N, energy change 25.0 ± 0.6 kcal/mol

---

# C1=NCCC=1C1=NCC1
* C=NC(=C)C1=C=NCC1, energy change -1.3 ± 2.1 kcal/mol  (ring opening)
* C1=NCC/C1=C1/CC=N1, energy change -58.1 ± 2.1 kcal/mol  ([1,5] hydrogen shift)